Computed reactant, transition state and product (gas phase, no zero-point energy; ±3 kJ/mol)

CC1=CC2=C(C2)[Si]1(C)O → C/C=C/C1=C([Si](C)=O)C1

Start (Å)
C -0.922 2.242 0.430
C -0.412 0.970 -0.169
C -0.220 0.770 -1.492
C 0.366 -0.548 -1.757
C 0.697 -1.438 -0.825
C 0.398 -1.941 -2.241
Si 0.115 -0.629 0.720
C 1.387 -0.375 2.033
O -1.150 -1.374 1.460
H -0.182 2.672 1.108
H -1.818 2.060 1.024
H -1.156 2.985 -0.331
H -0.442 1.490 -2.269
H 1.240 -2.275 -2.834
H -0.527 -2.476 -2.445
H 0.999 0.252 2.837
H 1.683 -1.332 2.460
H 2.274 0.104 1.618
H -1.901 -1.619 0.921

Saddle point (Å), 238 kJ/mol above the start
C -1.360 1.980 0.510
C -0.776 0.724 -0.070
C -0.362 0.628 -1.358
C 0.386 -0.577 -1.670
C 0.870 -1.466 -0.804
C 0.499 -1.943 -2.213
Si 0.290 -0.926 0.837
C 1.622 -0.252 1.913
O -1.074 -1.489 1.381
H -0.690 2.391 1.267
H -2.311 1.782 1.004
H -1.515 2.742 -0.253
H -0.508 1.418 -2.088
H 1.324 -2.188 -2.868
H -0.396 -2.541 -2.357
H 1.206 0.387 2.691
H 2.135 -1.086 2.396
H 2.354 0.305 1.331
H -1.263 -0.352 0.599

Product (Å), 50 kJ/mol from the start
C -0.856 2.967 -0.580
C -0.507 1.534 -0.369
C -0.390 0.632 -1.357
C -0.066 -0.749 -1.125
C 0.310 -1.714 -0.309
C 0.057 -2.083 -1.766
Si 0.870 -2.236 1.326
C 0.854 -0.820 2.517
O 1.308 -3.647 1.668
H -0.076 3.617 -0.180
H -1.779 3.220 -0.057
H -0.985 3.189 -1.637
H -0.557 0.933 -2.384
H 0.910 -2.291 -2.404
H -0.841 -2.639 -2.010
H -0.171 -0.488 2.687
H 1.292 -1.116 3.466
H 1.410 0.025 2.108
H -0.349 1.204 0.652

Bond lengths, start to saddle to product (Å; atoms in order): C2-Si7 1.90, 2.16, 4.36; O9-H19 0.96, 1.39, 5.23; C2-H19 3.18, 1.36, 1.08